Calculated reactions (electronic energies, gas phase; relative to separate molecules; closed-shell steps only)

reactant: O/[CH:1]=C1\CNC=C[CH:2]1[OH:3]
product: O[CH:1](C1=[CH:2]C=CNC1)[OH:3]
bonds: broken C2-O3; formed C1-O3
barrier: 226 ± 3 kJ/mol

reactant: OC1/C(=[CH:1]/O)[CH2:2][NH:3]C=[CH:4]1
product: O[C@@H]1C(=[CH2:2])[C@H:1](O)[C@@H:4]1C=[NH:3]
bonds: broken C2-N3; formed C1-C4
barrier: 235 ± 3 kJ/mol

reactant: O/C=C1\CNC=[CH:1][CH:2]1[OH:3]
product: O/C=C(\CNC=[CH2:1])[CH:2]=[O:3]
bonds: broken C1-C2, O3-H4; formed C1-H4
barrier: 249 ± 3 kJ/mol

reactant: O/C=C1\CNC=[CH:1]C1[OH:2]
product: O/C=C1\C[NH+]=C[CH2:1]C1[O-:2]
bonds: broken O2-H3; formed C1-H3
barrier: 262 ± 3 kJ/mol

reactant: O/[CH:1]=[C:2]1\CNC=C[CH:3]1O
product: O[C@@H:1]1[C@@H:2]2CNC=C[C@:3]12O
bonds: broken C3-H4; formed C1-C3, C2-H4
barrier: 311 ± 9 kJ/mol

reactant: OC1/[C:2](=[CH:1]/O)C[NH:3]C=[CH:4]1
product: O[C@@H]1[C@:2]2([CH2:1]O)C[N:3]=C[C@H:4]12
bonds: broken N3-H5; formed C1-H5, C2-C4
barrier: 352 ± 9 kJ/mol

---

reactant: N[C:1]#C[CH2:2][O:3][CH2:4]O
product: N[CH:1]=C=[CH2:2].O[CH:4]=[O:3]
bonds: broken C2-O3, C4-H5; formed C1-H5
barrier: 187 ± 2 kJ/mol

reactant: NC#CC[O:1][CH2:2][OH:3]
product: NC#CC[OH:1].[CH2:2]=[O:3]
bonds: broken O1-C2, O3-H4; formed O1-H4
barrier: 205 ± 2 kJ/mol

reactant: N[C:1]#C[CH2:2][O:3][CH2:4][OH:5]
product: N[C:1](=C=[CH2:2])[OH:5].[O:3]=[CH2:4]
bonds: broken C2-O3, C4-O5; formed C1-O5
barrier: 236 ± 2 kJ/mol

reactant: OC[O:3][CH2:2]C#C[NH2:1]
product: C(=C=[CH2:2])=[NH:1].OC[OH:3]
bonds: broken N1-H4, C2-O3; formed O3-H4
barrier: 269 ± 2 kJ/mol

reactant: OCOC[C:2]#C[NH2:1]
product: OCOC[CH:2]=C=[NH:1]
bonds: broken N1-H3; formed C2-H3
barrier: 317 ± 2 kJ/mol

---

reactant: CCCC(=[CH2:1])[O:2][CH2:3][OH:4]
product: CCCC([CH3:1])=[O:2].[CH2:3]=[O:4]
bonds: broken O2-C3, O4-H5; formed C1-H5
barrier: 141 ± 1 kJ/mol

reactant: OCOC(=[CH2:1])[CH2:2][CH2:3][CH3:4]
product: OCOC([CH3:1])=[CH2:2].[CH2:3]=[CH2:4]
bonds: broken C2-C3, C4-H5; formed C1-H5
barrier: 260 ± 1 kJ/mol

reactant: C=[C:1]([CH2:2]CC)[O:3]CO
product: C=[C:1]=[CH:2]CC.OC[OH:3]
bonds: broken C1-O3, C2-H4; formed O3-H4
barrier: 363 ± 1 kJ/mol

---

reactant: C1=NO[CH:2]([O:3][CH3:4])C1=[CH2:1]
product: [O:3]=[CH2:4].c1no[cH:2]c1[CH3:1]
bonds: broken C2-O3, C4-H5; formed C1-H5
barrier: 175 ± 2 kJ/mol

reactant: C=C1C=[N:1][O:2][CH:3]1OC
product: C=C(C=[NH:1])[C:3](OC)=[O:2]
bonds: broken N1-O2, C3-H4; formed N1-H4
barrier: 230 ± 9 kJ/mol

reactant: CO[CH:3]1C(=[CH2:1])C=N[O:2]1
product: CO[CH:3]1/C(=C\N=[O:2])[CH2:1]1
bonds: broken O2-C3; formed C1-C3
barrier: 296 ± 2 kJ/mol

reactant: C=C1C(OC)O[N:2]=[CH:1]1
product: C=C1C(OC)O[NH:2][C:1]1
bonds: broken C1-H3; formed N2-H3
barrier: 306 ± 2 kJ/mol

reactant: C=C1[CH:1]=N[O:2][CH:3]1[O:4][CH3:5]
product: C=C([CH:1](N=[O:2])[CH3:5])[CH:3]=[O:4]
bonds: broken O2-C3, O4-C5; formed C1-C5
barrier: 372 ± 3 kJ/mol

reactant: C=[C:1]1C(OC)ON=[CH:2]1
product: C=[CH:1]C(OC)O[N+]#[C-:2]
bonds: broken C1-C2, C2-H3; formed C1-H3
barrier: 385 ± 2 kJ/mol

---

reactant: C=NC[C@@H](F)C(=O)[C@@H:1]([SH:2])[Br:3]
product: C=NCC(F)C(=O)[CH:1]=[S:2].[BrH:3]
bonds: broken C1-Br3, S2-H4; formed Br3-H4
barrier: 182 ± 3 kJ/mol

---

reactant: F[C@H:4]1[C@H:2](C(CCl)=[O:1])[CH2:3]1
product: F/[CH:4]=[CH:3]/[CH:2]=C(/CCl)[OH:1]
bonds: broken C2-C4, C3-H5; formed O1-H5
barrier: 231 ± 2 kJ/mol

reactant: F[C@H]1C[C@@H:2]1C(CCl)=[O:1]
product: FC1C/[C:2]1=C(/CCl)[OH:1]
bonds: broken C2-H3; formed O1-H3
barrier: 316 ± 2 kJ/mol

reactant: O=C(CCl)[C@H:1]1C[C@@H:2]1[F:3]
product: O=C(CCl)[C:1]1=[CH:2]C1.[FH:3]
bonds: broken C1-H4, C2-F3; formed F3-H4
barrier: 337 ± 2 kJ/mol

reactant: O=C(CCl)[C@H]1[CH2:1][C@@H:2]1[F:3]
product: O=C(CCl)C1[CH:1]=[CH:2]1.[FH:3]
bonds: broken C1-H4, C2-F3; formed F3-H4
barrier: 340 ± 2 kJ/mol

---

reactant: CS/[C:1]([CH3:2])=[C:3](/CF)C(C)(C)O
product: CS[C@@H:1]1[CH2:2][C@:3]1(CF)C(C)(C)O
bonds: broken C2-H4; formed C1-H4, C2-C3
barrier: 315 ± 3 kJ/mol

reactant: CS/C(C)=[C:1](/CF)[C:2](C)(O)[CH3:3]
product: CS/C(C)=[CH:1]/CF.C[C:2](O)=[CH2:3]
bonds: broken C1-C2, C3-H4; formed C1-H4
barrier: 338 ± 3 kJ/mol

reactant: CS/C(C)=[C:1](/CF)[C:2](C)(C)[OH:3]
product: CS/C(C)=[CH:1]/CF.C[C:2](C)=[O:3]
bonds: broken C1-C2, O3-H4; formed C1-H4
barrier: 358 ± 3 kJ/mol

---

reactant: N=[C:4]=C(Br)[O:3][C:2](=O)[CH3:1]
product: N=[CH:4]C(Br)=[O:3].O=[C:2]=[CH2:1]
bonds: broken C1-H5, C2-O3; formed C4-H5
barrier: 217 ± 3 kJ/mol

reactant: C[C:1](=O)[O:2]C(Br)=C=[NH:3]
product: BrC(C#[N:3])=[O:2].C[CH:1]=O
bonds: broken C1-O2, N3-H4; formed C1-H4
barrier: 260 ± 2 kJ/mol

reactant: N=[C:6]=[C:4]([O:3][C:2](=O)[CH3:1])[Br:5]
product: N=[C:6]([CH:4]=[O:3])[Br:5].O=[C:2]=[CH2:1]
bonds: broken C1-H7, C2-O3, C4-Br5; formed C4-H7, Br5-C6
barrier: 284 ± 2 kJ/mol

reactant: N=C=C(Br)OC([CH3:1])=[O:2]
product: N=C=C(Br)OC(=[CH2:1])[OH:2]
bonds: broken C1-H3; formed O2-H3
barrier: 321 ± 2 kJ/mol

---

reactant: C#C[C:2](C)(C#[CH:1])[C:3](C)=[CH2:4]
product: C#C[C:2](C)=C=[CH2:1].C[C:3]#[CH:4]
bonds: broken C2-C3, C4-H5; formed C1-H5
barrier: 278 ± 2 kJ/mol

reactant: C#C[C:3](C)([C:2]#[CH:1])[C:4](=C)C
product: C#C[C:3]1(C)[CH:1]=[C:2]1[C:4](=C)C
bonds: broken C3-C4; formed C1-C3, C2-C4
barrier: 284 ± 9 kJ/mol

reactant: C#C[C:2](C)(C#[CH:1])[C:3](=C)[CH3:4]
product: C#C[C:2](C)=C=[CH2:1].C=[C:3]=[CH2:4]
bonds: broken C2-C3, C4-H5; formed C1-H5
barrier: 284 ± 2 kJ/mol

reactant: C#C[C:1](C(=C)C)([CH3:2])[C:3]#[CH:4]
product: C#C[C:1]1(C(=C)C)[C:3]([CH3:2])=[CH:4]1
bonds: broken C1-C2; formed C1-C4, C2-C3
barrier: 303 ± 9 kJ/mol

---

reactant: CC(=O)[BH2:3].N[C:1]1(N)[C@@H]2O[C@H:2]21
product: CC(=O)[BH2-:3][C@H:2]1O[C@H]1[C:1](N)=[NH2+]
bonds: broken C1-C2; formed C2-B3
barrier: -4 ± 3 kJ/mol

reactant: CC([BH2:5])=[O:6].N[C:1]1(N)[C@@H:2]2[O:3][C@@H:4]12
product: CC1=[O+:6][BH2-:5]1.N[C:1](N)=[CH:4][CH:2]=[O:3]
bonds: broken C1-C2, O3-C4; formed B5-O6
barrier: 35 ± 3 kJ/mol

---

reactant: CS/[N:1]=C/[CH:2]=C=O
product: CS[NH:1]C=[C:2]=C=O
bonds: broken C2-H3; formed N1-H3
barrier: 216 ± 2 kJ/mol

---

reactant: CC(O)C/C(=N/C#[C:2]F)[CH3:1]
product: CC(O)CC(N=C=[CH:2]F)=[CH2:1]
bonds: broken C1-H3; formed C2-H3
barrier: 186 ± 3 kJ/mol

reactant: C/C(=N\C#CF)[CH2:1][CH:2](C)[OH:3]
product: CC(=N\C#CF)/[CH:1]=[CH:2]/C.[OH2:3]
bonds: broken C1-H4, C2-O3; formed O3-H4
barrier: 261 ± 3 kJ/mol

reactant: C/[C:1](C[CH:2](C)O)=N\C#[C:3]F
product: C[C@@:1]1(N=C=[CH:3]F)C[C@@:2]1(C)O
bonds: broken C2-H4; formed C1-C2, C3-H4
barrier: 285 ± 3 kJ/mol

reactant: C/C([CH2:1]C(C)O)=[N:2]\C#CF
product: C/C(=[CH:1]/C(C)O)[NH:2]C#CF
bonds: broken C1-H3; formed N2-H3
barrier: 289 ± 3 kJ/mol